Computed reactions and their energies (gas phase, no zero-point energy; products apart; closed-shell steps only; ±0.6 kcal/mol)

reactant: CC[CH:1](CC)[CH:2](CCO)[SH:3]
product: CC[CH2:1]CC.OCC[CH:2]=[S:3]
bonds: broken C1-C2, S3-H4; formed C1-H4
reaction energy: 19 kcal/mol

reactant: CCC(CC)[CH:1]([SH:2])[CH2:3]CO
product: CCC(CC)[CH:1]=[S:2].OC[CH3:3]
bonds: broken C1-C3, S2-H4; formed C3-H4
reaction energy: 19 kcal/mol

reactant: CCC(CC)C(S)[CH2:1][CH2:2][OH:3]
product: CCC(CC)C(S)[CH3:1].[CH2:2]=[O:3]
bonds: broken C1-C2, O3-H4; formed C1-H4
reaction energy: 17 kcal/mol

reactant: C[CH2:1][CH:2](C(S)CCO)[CH2:3]C
product: C/[CH:3]=[CH:2]/C(S)CCO.C[CH3:1]
bonds: broken C1-C2, C3-H4; formed C1-H4
reaction energy: 18 kcal/mol

reactant: CC[CH:2](C(S)C[CH2:3]O)[CH2:1]C
product: CC[C@H:2]1[C@@H](S)C[C@@H:3]1O.C[CH3:1]
bonds: broken C1-C2, C3-H4; formed C1-H4, C2-C3
reaction energy: 21 kcal/mol

* * *

reactant: C[B:1]1CC=C[NH:2][C:3]1=O
product: C[B:1]1CC=C[NH:2]1.[O+]#[C-:3]
bonds: broken B1-C3, N2-C3; formed B1-N2
reaction energy: -14 kcal/mol

reactant: CB1CC=C[NH:1]C1=[O:2]
product: CB1CC=C[N:1]=C1[OH:2]
bonds: broken N1-H3; formed O2-H3
reaction energy: 7 kcal/mol

reactant: CB1C[CH:1]=C[NH:2]C1=O
product: CB1C[CH2:1]C=[N:2]C1=O
bonds: broken N2-H3; formed C1-H3
reaction energy: 13 kcal/mol

* * *

reactant: CC/[C:1](C)=C(\O)[S:2][CH2:3][NH2:4]
product: CC[CH:1](C)C(O)=[S:2].[CH2:3]=[NH:4]
bonds: broken S2-C3, N4-H5; formed C1-H5
reaction energy: 11 kcal/mol

reactant: CC/C(C)=C(\O)[S:1][CH2:2][NH2:3]
product: CC/C(C)=C(\O)[SH:1].[CH2:2]=[NH:3]
bonds: broken S1-C2, N3-H4; formed S1-H4
reaction energy: 26 kcal/mol

reactant: CC/C(C)=[C:1](\[OH:2])[S:3]CN
product: CCC(C)=[C:1]=[O:2].NC[SH:3]
bonds: broken C1-S3, O2-H4; formed S3-H4
reaction energy: 21 kcal/mol

reactant: CC/C(C)=[C:1](\O)[S:2][CH2:3]N
product: CC/C(C)=[CH:1]\O.N[CH:3]=[S:2]
bonds: broken C1-S2, C3-H4; formed C1-H4
reaction energy: 10 kcal/mol

* * *

reactant: C/C(=C(\F)C(ON)=[CH2:1])[NH2:2]
product: CC(/C(F)=C(/ON)[CH3:1])=[NH:2]
bonds: broken N2-H3; formed C1-H3
reaction energy: 0 kcal/mol

reactant: C/[C:2](N)=C(\F)C(ON)=[CH2:1]
product: C[C:2]1(N)C(F)=C(ON)[CH2:1]1
bonds: formed C1-C2
reaction energy: 12 kcal/mol

reactant: C=[C:1](/C(F)=C(/C)[NH2:3])[O:2]N
product: C=[C:1]=C(F)C(C)=[NH:3].N[OH:2]
bonds: broken C1-O2, N3-H4; formed O2-H4
reaction energy: 30 kcal/mol

reactant: C=[C:1](/C(F)=[C:4](/C)N)[O:2][NH2:3]
product: C=[C:1]=C(F)[CH:4](C)N.[O:2]=[NH:3]
bonds: broken C1-O2, N3-H5; formed C4-H5
reaction energy: 48 kcal/mol

* * *

reactant: CN(C)/[CH:1]=C/[O:2][Si:3](C)(C)C
product: CN(C)[CH:1](C=[O:2])[Si:3](C)(C)C
bonds: broken O2-Si3; formed C1-Si3
reaction energy: 20 kcal/mol

reactant: C[Si](C)(C)O/[CH:1]=C/[N:2](C)C
product: C[Si](C)(C)O/[C-:1]=C/[NH+:2](C)C
bonds: broken C1-H3; formed N2-H3
reaction energy: 53 kcal/mol

reactant: CN(C)/[CH:1]=C/[O:2][Si:3](C)(C)[CH3:4]
product: CN(C)[CH2:1]C=[O:2].C[Si:3](C)=[CH2:4]
bonds: broken O2-Si3, C4-H5; formed C1-H5
reaction energy: 71 kcal/mol

reactant: CN(C)/C=[CH:1]/[O:2][Si:3](C)(C)C
product: CN(C)C=[C:1]=[O:2].C[SiH:3](C)C
bonds: broken C1-H4, O2-Si3; formed Si3-H4
reaction energy: 55 kcal/mol

reactant: CN(/[CH:1]=[CH:2]/O[Si](C)(C)C)[CH3:3]
product: CN1[CH2:1][CH:2](O[Si](C)(C)C)[CH2:3]1
bonds: broken C3-H4; formed C1-H4, C2-C3
reaction energy: 3 kcal/mol

reactant: CN(C)/C=[CH:1]/[O:2][Si:3](C)(C)[CH3:4]
product: CN(C)/C=[CH:1]/[Si:3](C)(C)[O:2][CH3:4]
bonds: broken C1-O2, Si3-C4; formed C1-Si3, O2-C4
reaction energy: -1 kcal/mol

* * *

reactant: C[C@@:1]1(N)[C@](N)([SH:3])C[O:2]1
product: C[C:1](=[NH2+])C(N)(C[OH:2])[S-:3]
bonds: broken C1-O2, S3-H4; formed O2-H4
reaction energy: 2 kcal/mol

reactant: C[C@]1(N)O[CH2:1][C@@:2]1(N)[SH:3]
product: CC(N)(O[CH3:1])[C:2](N)=[S:3]
bonds: broken C1-C2, S3-H4; formed C1-H4
reaction energy: -16 kcal/mol